Lowest calculated barriers found (electronic energies, gas phase; reactants and products apart; closed-shell steps only; from a machine-learned potential)

C[Si](C)(C=C=O)C1CNN1

| product | reaction energy (kcal/mol) | barrier (kcal/mol) | kind |
|---|---|---|---|
| C=N.C[Si](C)(C=N)C=C=O | -9.2 ± 0.7 | 42.1 ± 2.1 | retro-[2+2] cycloaddition |
| C[Si](C)(/C=C/[O-])C1C=[NH+]N1 | 40.8 ± 0.7 | 53.9 ± 0.7 | [1,5] hydrogen shift |
| C[Si](C)(/C=C/[O-])C1C[NH+]=N1 | 40.6 ± 2.1 | 57.2 ± 2.1 | [1,5] hydrogen shift |
| C[Si]1(C)CC(=O)N2NCC21 | -19.6 ± 0.8 | 58.2 ± 0.7 |  |


CC1=C(N)CN(C)C1

| product | reaction energy (kcal/mol) | barrier (kcal/mol) | kind |
|---|---|---|---|
| C=C(N)C1(C)CN1C | 21.6 ± 0.6 | 69.2 ± 2.1 | [1,3] shift of a group |
| C=NCC(N)C(=C)C | 13.1 ± 0.6 | 72.2 ± 0.6 |  |
| CC1=C([NH-])C[NH+](C)C1 | 43.9 ± 0.6 | 90.2 ± 0.6 | [1,4] hydrogen shift |


NCC(=S)Cl.NCNC#CO

| product | reaction energy (kcal/mol) | barrier (kcal/mol) | kind |
|---|---|---|---|
| NC[NH+]=C=C([O-])C(S)(Cl)CN | -33.5 ± 0.8 | 1.0 ± 0.8 | addition |
| NCNC(=C=O)C(S)(Cl)CN | -49.5 ± 0.8 | 7.8 ± 0.8 | addition |
| N/C=C(\Cl)S/C(O)=C/NCN | -56.7 ± 0.8 | 22.0 ± 0.8 | addition |


CC1=C=CC(F)=NC1

| product | reaction energy (kcal/mol) | barrier (kcal/mol) | kind |
|---|---|---|---|
| C=N/C(F)=C\C#CC | -5.9 ± 0.6 | 23.6 ± 0.6 | ring opening |
| CC1=C2C=C(F)N2C1 | 35.3 ± 0.6 | 60.1 ± 0.6 | ring closure (ring of 4) |